Calculated reactions, lowest barriers found (electronic energies, gas phase; reactants and products apart; ±0.03 eV)

Reactant: C=C1NOCO1.CC1=C(C=O)OO1
Product: C[C@H]1OO[C@]1(C=O)CC1=NOCO1
Barrier: 1.10 eV
Reaction energy: -1.71 eV

Reactant: C1=NS1.CC#CC(N)F
Product: CC1=C(C(N)F)N1C=S
Barrier: 0.58 eV
Reaction energy: -0.61 eV

Reactant: CCC(N)(F)/N=C/CCl
Product: CCC(=N)/N=C/CCl.F
Barrier: 1.52 eV
Reaction energy: 0.62 eV

Reactant: CCC(N)(F)/N=C/CCl
Product: CC/C(N)=N\C(F)CCl
Barrier: 1.68 eV
Reaction energy: -0.16 eV

Reactant: CCC(N)(F)/N=C/CCl
Product: C=C.N/C(F)=N/CCCl
Barrier: 2.57 eV
Reaction energy: 0.94 eV

Reactant: CCC(N)(F)/N=C/CCl
Product: CCC(N)(F)N/C=C/Cl
Barrier: 2.90 eV
Reaction energy: 0.23 eV